Computed reactions and barriers (electronic energies, gas phase; from a machine-learned potential, ±0.9 kcal/mol)

C1=[CH:1][C@@H:2]([Cl:5])C=[CH:3][C@H:4]1c1ccccc1>>C1=[CH:2][CH:1]([Cl:5])C=[C:4](c2ccccc2)[CH2:3]1
broken C2–Cl5, C4–H6; formed C1–Cl5, C3–H6
Ea = 54.5 kcal/mol   reaction energy -3.0 kcal/mol